Isomers, calculated energies in kcal/mol (gas phase, no zero-point energy; best shapes found)

O=CN(CS)Cc1ccc(F)cc1 < O=CN1CSC2(C=CC(F)=CC2)C1 < O=C[NH+](C[S-])Cc1ccc(F)cc1 < C=C1C=CC(F)=CC1O/C=N\CS < FC1=C[C@H]2C3=C[C@@H]1O[C@@H]2N(CS)C3
0.0, 18.7 ± 0.9, 41.6 ± 0.9, 52.0 ± 0.9, 67.7 ± 0.9

CC(C)=C(O)C=S < C=C(C)/C(O)=C\S < CC1=C(O)C(S)C1 < CC(C)=C([O-])C=[SH+]
0.0, 12.9 ± 0.5, 14.5 ± 0.5, 43.2 ± 2.1

NCN(C=O)COC(F)(F)F < NCO/C=N/COC(F)(F)F < OC1NCN1COC(F)(F)F
0.0, 14.5 ± 0.8, 29.3 ± 0.8

C/C(O)=C(/C)S[SiH2]CF < CC(=O)[C@H](C)S[C@@H](F)[SiH3] < C/C(O)=C(/C)SC(F)[SiH3]
0.0, 11.4 ± 0.6, 21.2 ± 0.6